Calculated relative energies of isomers, kcal/mol (gas phase, no zero-point energy; best shapes found; ±0.7 kcal/mol)

C=C=C=NC(CC)/N=[NH+]\[O-] < C=C=C=NC(CC)/N=[NH+]/[O-] < C=C=C=NC(CC)N1NO1
0.0, 2.4, 43.9